Ring closure (ring of 4), calculated barrier (gas phase, electronic energies; closed-shell steps only; machine-learned potential, ±0.6 kcal/mol)

barrier in kcal/mol
NC/[NH+]=C/B(O)O | OB(O)C1NC[NH2+]1 | 34.1
C=C(O)/N=N\C(C)OC | COC(C)N1CC(O)=N1 | 36.9
C=C(Cl)C(S)=C1CC1 | SC1=C(Cl)CC12CC2 | 38.4
C=C(O)C(=C)C1CN1 | OC1=C(C2CN2)CC1 | 40.5
C=NC(=C)N=C | C=C1[N-]C[N+]1=C | 53.2
C=C=C1C=CSCC1=O | C=C1C2=CC1SCC2=O | 71.8